Isomers by computed energy, kcal/mol (electronic energies, gas phase; best shapes found; from a machine-learned potential)

NBNCC(=O)Cl < N=C(CCl)OBN < C/N=C(\Cl)OBN < NBCNC(=O)Cl < NBOC1(Cl)CN1
0.0, 1.6 ± 0.5, 4.8 ± 0.5, 12.4 ± 0.5, 25.4 ± 0.5

C=C([O-])CC(N)=O < C=C(O)CC(=N)[O-] < C=C([O-])CC(=N)O < C=C(O)/C=C(\N)[O-] < [CH-]=C(O)CC(N)=O
0.0, 3.0 ± 0.5, 16.9 ± 0.5, 17.3 ± 0.5, 46.2 ± 0.5

NC(=O)C/C([O-])=C/CC=O < NC(=O)C/C(O)=C/C=C/[O-] < NC(=O)C/C([O-])=C/C1CO1 < NC(=O)CC1=CC([O-])CO1 < N/C([O-])=C\C(O)=C\C1CO1 < [CH2-]O/C=C\C(=O)CC(N)=O
0.0, 12.6 ± 0.7, 24.8 ± 0.7, 25.2 ± 0.7, 42.8 ± 0.7, 60.8 ± 0.8

CCC1(C)C=NCC1 < C=CC(C)(C=N)CC < CC[C@]1(C)C=N[C@H]1C < CC[C@]1(C)[C@H]2CN[C@H]21
0.0, 16.4 ± 0.6, 21.8 ± 0.6, 41.0 ± 0.6

C=COC(=C=O)N=O < O=NC(=O)C1=CCO1 < C1O[C@]23ON=C2O[C@H]13 < O=NC1=C2OCC2O1
0.0, 5.4 ± 2.1, 51.4 ± 2.1, 58.8 ± 2.1

C=C=C(CO)[Si](C)(C)Cl < C=C=C(CO)C[SiH](C)Cl < C[SiH](CCl)C1=CCOC1 < C=C=C(CO)[SiH](C)CCl < C=C[C@]1([Si@H](C)CCl)CO1 < C=C[C@]1([Si@@H](C)CCl)CO1
0.0, 13.5 ± 0.6, 27.1 ± 0.6, 45.0 ± 0.6, 50.1 ± 0.6, 50.6 ± 0.6